Calculated relative energies of isomers, kcal/mol (electronic energies, gas phase; best shapes found; ±0.6 kcal/mol)

| isomer | energy |
|---|---|
| C=C1N=C(C)OC[Si]1(C)Cl | 0 |
| C=C1N=C(Cl)[Si](C)(C)CO1 | 36 |
| C=[Si](C)C/C(Cl)=N\C(C)=O | 49 |
| CC1=N[C@@]2(Cl)C[Si@@]2(C)CO1 | 55 |
| C=C1N[C@@]2(Cl)C[Si@@]2(C)CO1 | 66 |

| isomer | energy |
|---|---|
| COCC(C)/C=N/N | 0 |
| COC/C(C)=C/NN | 9 |
| COCC(C)/C=[NH+]/[NH-] | 21 |

| isomer | energy |
|---|---|
| C=C/C(C)=C/ON | 0 |
| C[C@@]12C[C@@H]1[C@@H]2ON | 27 |
| C[C@H]1C[C@@H]1[C]ON | 46 |

| isomer | energy |
|---|---|
| CCCC(=S)C(C)(O)Br | 0 |
| CCC/C(SBr)=C(/C)O | 2 |
| CCC[C@@]1(S)O[C@@]1(C)Br | 19 |